Easiest reactions found, calculated (electronic energies, gas phase; products apart)

Reactions of N#CC(=C=S)N1CC1C=O
- N#CC1=NCC=COC1=S: ΔE -23 ± 1 kcal/mol   activation energy 17 ± 1 kcal/mol  ([3,3] sigmatropic shift)
- N#CC1=NC(C=O)CC1=S: ΔE -42 ± 1 kcal/mol   activation energy 41 ± 2 kcal/mol  ([1,3] shift of a group)
- C=C(C=O)/N=C(/C#N)C=S: ΔE -18 ± 1 kcal/mol   activation energy 43 ± 2 kcal/mol
- N#CC(=C=S)/N=C/C=C\O: ΔE -25 ± 1 kcal/mol   activation energy 45 ± 2 kcal/mol
- N#CC#CS.O=CC1=NC1: ΔE 39 ± 1 kcal/mol   activation energy 58 ± 1 kcal/mol
- N#C/C(C=S)=N\CC=C=O: ΔE -19 ± 1 kcal/mol   activation energy 64 ± 1 kcal/mol
- N=C=C=C=S.O=CC1=NC1: ΔE 40 ± 1 kcal/mol   activation energy 69 ± 1 kcal/mol